Calculated reactions (gas phase, no zero-point energy; products apart; ±0.02 eV)

reactant: C=CN(C)/[CH:1]=C(\O)[O:2][CH:3](C)[OH:4]
product: C=CN(C)[CH2:1]C(O)=[O:2].C[CH:3]=[O:4]
bonds: broken O2-C3, O4-H5; formed C1-H5
barrier: 1.08 eV
reaction energy: -0.44 eV

reactant: C=CN(C)/C=C(\O)O[CH:1]([CH3:2])[OH:3]
product: C=CN(C)/C=C(\O)O[CH:1]=[O:3].[CH4:2]
bonds: broken C1-C2, O3-H4; formed C2-H4
barrier: 3.98 eV
reaction energy: 0.26 eV

reactant: CS[N:1]1[CH2:2][NH:3][P:4]1C
product: CS/[N:1]=[P:4]/C.[CH2:2]=[NH:3]
bonds: broken N1-C2, N3-P4
barrier: 1.60 eV
reaction energy: 1.00 eV

reactant: CS[N:1]1[CH2:2][NH:3][P:4]1C
product: CS[N:1]=[CH2:2].C[P:4]=[NH:3]
bonds: broken N1-P4, C2-N3
barrier: 1.96 eV
reaction energy: 1.11 eV

reactant: CP1NC[N:3]1[S:2][CH3:1]
product: CP1NC[NH:3]1.[CH2:1]=[S:2]
bonds: broken C1-H4, S2-N3; formed N3-H4
barrier: 2.51 eV
reaction energy: 0.90 eV